Calculated reactions (gas phase, no zero-point energy; closed-shell steps only; from a machine-learned potential)

COCC=C=C(C)S

| product | barrier (kcal/mol) |
|---|---|
| C=C/C=C(/C)S.C=O | 43.6 ± 0.6 |
| C=C/C=C(\C)S.C=O | 44.7 ± 0.6 |
| COCCC1=C(C)S1 | 54.4 ± 0.6 |
| C=C=C=C(C)S.CO | 71.2 ± 0.6 |
| C.COCC=C=C=S | 80.8 ± 0.6 |

BN(SC)C(C)N

| product | barrier (kcal/mol) |
|---|---|
| BNSC.CC=N | 56.4 ± 0.5 |

C=C1P[C@@H](C)N[C@H]1C

| product | barrier (kcal/mol) |
|---|---|
| C=C1[P-][C@@H](C)[NH2+][C@H]1C | 42.8 ± 0.6 |
| C[C@@H]1N[C@H](C)P2C[C@@H]12 | 51.2 ± 2.1 |
| C/C=N/C(C)C(C)=P | 62.0 ± 0.6 |
| C/C=C(/C)PC(C)=N | 78.5 ± 2.1 |
| C=CPC(C)/N=C/C | 98.9 ± 0.6 |

O=C(Br)C1CS1

| product | barrier (kcal/mol) |
|---|---|
| Br.O=C=C1CS1 | 47.8 ± 0.5 |
| O=C(Br)CC=S | 57.5 ± 0.4 |
| O=C=CCSBr | 63.2 ± 2.1 |
| O=C1CSC1Br | 70.1 ± 0.4 |
| BrC1CS1.[C-]#[O+] | 70.8 ± 0.5 |
| O/C(Br)=C1/CS1 | 77.6 ± 0.5 |
| O/C(Br)=C\C=S | 81.7 ± 2.0 |